Lowest calculated barriers found (gas phase, no zero-point energy; relative to separate molecules; products apart, ions in contact; closed-shell steps only)

Reactant: C=CSC(=C)F.NNCCC=S
Product: C=C(F)SCCNNCCC=S
Reaction energy: -19.4 ± 0.8 kcal/mol
Barrier: 43.7 ± 0.9 kcal/mol

Reactant: C=C(C)N(N)CCl
Product: C=C(C)N([NH3+])[CH-]Cl
Reaction energy: 71.4 ± 0.5 kcal/mol
Barrier: 72.5 ± 0.5 kcal/mol

Reactant: C=C(C)N(N)CCl
Product: C=C([CH2-])[NH+](N)CCl
Reaction energy: 68.0 ± 0.5 kcal/mol
Barrier: 83.8 ± 0.5 kcal/mol

Reactant: F.N#CC/C=C/[N+](=O)[O-]
Product: N#CCC(F)/C=[N+](/[O-])O
Reaction energy: 0.8 ± 0.6 kcal/mol
Barrier: 27.0 ± 0.7 kcal/mol

Reactant: C=C(N)SN.C=C=C=NC=S
Product: NSC(=[NH2+])CCC#C/N=C\[S-]
Reaction energy: -35.2 ± 0.8 kcal/mol
Barrier: -5.0 ± 0.8 kcal/mol

Reactant: C=C(N)SN.C=C=C=NC=S
Product: C=C=C=NCSNC(=C)SN
Reaction energy: -8.9 ± 0.8 kcal/mol
Barrier: 48.0 ± 0.8 kcal/mol

Reactant: C=C[N+](=O)[O-].C=[N+]=[N-]
Product: O=[N+]([O-])C1CCN=N1
Reaction energy: -36.4 ± 0.6 kcal/mol
Barrier: 7.3 ± 0.6 kcal/mol

Reactant: C=C[N+](=O)[O-].C=[N+]=[N-]
Product: O=[N+]([O-])C1CN=NC1
Reaction energy: -37.7 ± 0.6 kcal/mol
Barrier: 10.1 ± 0.6 kcal/mol

Reactant: C=C[N+](=O)[O-].C=[N+]=[N-]
Product: N#N.O=[N+]([O-])C1CC1
Reaction energy: -68.3 ± 0.6 kcal/mol
Barrier: 15.2 ± 0.6 kcal/mol

Reactant: C=C[N+](=O)[O-].C=[N+]=[N-]
Product: C=CN=O.C=O.N#N
Reaction energy: -56.9 ± 0.6 kcal/mol
Barrier: 31.2 ± 2.1 kcal/mol

Reactant: C=C[N+](=O)[O-].C=[N+]=[N-]
Product: C=NN1CC1[N+](=O)[O-]
Reaction energy: -4.2 ± 0.6 kcal/mol
Barrier: 34.3 ± 0.6 kcal/mol

Reactant: C=C[N+](=O)[O-].C=[N+]=[N-]
Product: C#[N+][N-]CC[N+](=O)[O-]
Reaction energy: 3.3 ± 0.6 kcal/mol
Barrier: 37.4 ± 0.6 kcal/mol

Reactant: C=CN(O)C1CC1
Product: C=C/N=C\CCO
Reaction energy: -39.1 ± 0.5 kcal/mol
Barrier: 59.9 ± 2.1 kcal/mol

Reactant: C=CN(O)C1CC1
Product: C/C=N\O.C1=CC1
Reaction energy: 34.6 ± 0.5 kcal/mol
Barrier: 66.8 ± 0.5 kcal/mol

Reactant: C=C[N+](=O)[O-].CNC
Product: CN(C)C/C=[N+](/[O-])O
Reaction energy: -10.1 ± 0.6 kcal/mol
Barrier: 8.1 ± 0.6 kcal/mol

Reactant: C=C[N+](=O)[O-].CNC
Product: C=C[NH+](C)C.O=N[O-]
Reaction energy: 16.3 ± 0.6 kcal/mol
Barrier: 35.6 ± 0.6 kcal/mol

Reactant: C=C[N+](=O)[O-].CNC
Product: C=C=[N+]([O-])O.CNC
Reaction energy: 39.1 ± 0.6 kcal/mol
Barrier: 35.6 ± 0.6 kcal/mol

Reactant: C=C[N+](=O)[O-].CNC
Product: CC(N(C)C)[N+](=O)[O-]
Reaction energy: -28.4 ± 0.6 kcal/mol
Barrier: 42.6 ± 0.6 kcal/mol

Reactant: C=C[N+](=O)[O-].CNC
Product: C=C[N+]([O-])(NC)OC
Reaction energy: 24.4 ± 0.6 kcal/mol
Barrier: 92.0 ± 2.1 kcal/mol

Reactant: Br.NC/C=C/[N+](=O)[O-]
Product: NCC(Br)/C=[N+](/[O-])O
Reaction energy: -7.8 ± 0.6 kcal/mol
Barrier: 8.0 ± 0.6 kcal/mol

Reactant: Br.NC/C=C/[N+](=O)[O-]
Product: NCCC(Br)[N+](=O)[O-]
Reaction energy: -16.9 ± 0.6 kcal/mol
Barrier: 44.8 ± 2.1 kcal/mol